Easiest reactions found, calculated (gas phase, electronic energies; reactants and products apart; closed-shell steps only; from a machine-learned potential)

Reactions of C=C1C=NC1C.CN(C)CSO

| product | reaction energy (kJ/mol) | barrier (kJ/mol) | kind |
|---|---|---|---|
| C=C1C(C)NC1S(=O)CN(C)C | -56 ± 4 | 45 ± 4 | addition |

* * *

Reactions of CC#CC(CF)CNC

| product | reaction energy (kJ/mol) | barrier (kJ/mol) | kind |
|---|---|---|---|
| C=C(C#CC)CNC.F | 46 ± 3 | 267 ± 3 | loss of hydrogen fluoride |
| CC1=CC(CF)CN1C | -121 ± 3 | 324 ± 9 |  |
| CC#CC(F)CCNC | 6 ± 3 | 395 ± 3 |  |
| C/C=C1\C(CF)CN1C | -34 ± 3 | 403 ± 3 |  |
| C=N.CC(C)=C=CCF | 71 ± 3 | 441 ± 3 |  |

* * *

Reactions of CC(=O)OCC(N)C1CCC1

| product | reaction energy (kJ/mol) | barrier (kJ/mol) | kind |
|---|---|---|---|
| C[C@]1(O)N[C@@H](C2CCC2)CO1 | 33 ± 3 | 181 ± 3 |  |
| C=C=O.NC(CO)C1CCC1 | 162 ± 3 | 322 ± 3 | loss of ketene |
| C1CCC1.CC(=O)OCC=N | 97 ± 3 | 441 ± 3 |  |
| COC(C)=O.N=CC1CCC1 | 88 ± 3 | 442 ± 3 |  |

* * *

Reactions of CC(=O)NC(C)N

| product | reaction energy (kJ/mol) | barrier (kJ/mol) | kind |
|---|---|---|---|
| C/C([O-])=N/C(C)[NH3+] | 164 ± 2 | 189 ± 2 | [1,3] hydrogen shift |
| C=C(O)NC(C)N | 108 ± 2 | 281 ± 2 | [1,3] hydrogen shift |
| C[C@@H]1N[C@@](C)(O)N1 | 119 ± 2 | 306 ± 2 |  |